Calculated barriers (gas phase, no zero-point energy; machine-learned potential)

reaction, barrier (kcal/mol)
F[C@]12CCCO[C@H]1S2>>FC1OCCCC1=S  37.1 ± 0.6
F[C@]12CCCO[C@H]1S2>>FC(=S)C1CCCO1  48.5 ± 0.6
F[C@]12CCCO[C@H]1S2>>FC1=CCCOC1S  56.2 ± 0.6
F[C@]12CCCO[C@H]1S2>>FC1=C(S)OCCC1  57.3 ± 2.1
CC[C@H](O)[C@H](F)CC=N>>CC[C@@H]1O[C@@H](N)C[C@H]1F  46.6 ± 0.6
CC[C@H](O)[C@H](F)CC=N>>CCC(O)/C=C\C=N.F  58.0 ± 0.6
CC[C@H](O)[C@H](F)CC=N>>CC/C(O)=C/CC=N.F  66.9 ± 0.6
CC[C@H](O)[C@H](F)CC=N>>C/C=C/C(F)CC=N.O  76.4 ± 0.6
CC[C@H](O)[C@H](F)CC=N>>CC/C=C(\F)CC=N.O  78.0 ± 0.6
CC[C@H](O)[C@H](F)CC=N>>CC.N=CCC(F)C=O  91.3 ± 0.6
CC[C@H](O)[C@H](F)CC=N>>C#N.CC[C@H](O)[C@@H](C)F  105.4 ± 2.1